Lowest calculated barriers found (gas phase, no zero-point energy; reactants and products apart; closed-shell steps only)

From CS.CS(=O)CC(N)=O
1. CSC(N)(O)CS(C)=O; activation energy 35 ± 1 kcal/mol, ΔE = 6 ± 1 kcal/mol  (addition)
2. CSCC(N)=O.CSO; activation energy 52 ± 1 kcal/mol, ΔE = -2 ± 1 kcal/mol


From CS.NC(=O)CS
1. CSC(N)(O)CS; activation energy 29 ± 1 kcal/mol, ΔE = 3 ± 1 kcal/mol  (addition)
2. N.O=C(CS)CS; activation energy 73 ± 1 kcal/mol, ΔE = 11 ± 1 kcal/mol
3. CS.CSC(N)=O; activation energy 74 ± 1 kcal/mol, ΔE = -3 ± 1 kcal/mol
4. CC(N)=O.CSS; activation energy 79 ± 2 kcal/mol, ΔE = -6 ± 1 kcal/mol


From CC(=O)NCCO.CS
1. CSC(C)=O.NCCO; activation energy 35 ± 1 kcal/mol, ΔE = 7 ± 1 kcal/mol
2. CC(O)(CS)NCCO; activation energy 70 ± 1 kcal/mol, ΔE = 6 ± 1 kcal/mol  (addition)


From CCC(N)=O.CS
1. CCC(=N)O.CS; activation energy 17 ± 1 kcal/mol, ΔE = 11 ± 1 kcal/mol
2. CCC(N)(O)SC; activation energy 35 ± 1 kcal/mol, ΔE = 3 ± 1 kcal/mol  (addition)
3. CCSC.NC=O; activation energy 85 ± 2 kcal/mol, ΔE = 6 ± 1 kcal/mol
4. CC.NC(=O)CS; activation energy 99 ± 1 kcal/mol, ΔE = -1 ± 1 kcal/mol


From CS.NC(=O)CF
1. CSC(N)(O)CF; activation energy 36 ± 1 kcal/mol, ΔE = 3 ± 1 kcal/mol  (addition)
2. CSC(=O)CF.N; activation energy 38 ± 1 kcal/mol, ΔE = 4 ± 1 kcal/mol
3. CSCC(N)=O.F; activation energy 64 ± 1 kcal/mol, ΔE = -13 ± 1 kcal/mol
4. NC(O)(CF)CS; activation energy 74 ± 1 kcal/mol, ΔE = -1 ± 1 kcal/mol  (addition)
5. CF.CSC(N)=O; activation energy 86 ± 1 kcal/mol, ΔE = -2 ± 1 kcal/mol


From CC(=O)NN(C)C.CS
1. CSC(C)(O)NN(C)C; activation energy 33 ± 1 kcal/mol, ΔE = 3 ± 1 kcal/mol  (addition)
2. CN(C)N.CSC(C)=O; activation energy 40 ± 1 kcal/mol, ΔE = 4 ± 1 kcal/mol


From CO.CSNC(C)=O
1. C=C(O)NSC.CO; activation energy 37 ± 1 kcal/mol, ΔE = 23 ± 1 kcal/mol
2. COC(C)(O)NSC; activation energy 38 ± 1 kcal/mol, ΔE = 1 ± 1 kcal/mol  (addition)
3. COC(C)=O.CSN; activation energy 41 ± 1 kcal/mol, ΔE = -3 ± 1 kcal/mol


From CO.CS(=O)(=O)CC(N)=O
1. CS(=O)(=O)CC(N)(O)CO; activation energy 81 ± 1 kcal/mol, ΔE = -5 ± 1 kcal/mol  (addition)
2. C.COS(=O)(=O)CC(N)=O; activation energy 90 ± 1 kcal/mol, ΔE = -7 ± 1 kcal/mol


From CO.COC(=O)CC(N)=O
1. CO.COC(=O)/C=C(\N)O; activation energy 24 ± 1 kcal/mol, ΔE = 12 ± 1 kcal/mol
2. COC(O)(CO)CC(N)=O; activation energy 79 ± 1 kcal/mol, ΔE = -5 ± 1 kcal/mol  (addition)


From CO.C[Si](C)(C)CC(N)=O
1. CC[Si](C)(C)CC(N)=O.O; activation energy 98 ± 2 kcal/mol, ΔE = -12 ± 1 kcal/mol


From CO.NC(=O)CF
1. COC(=O)CF.N; activation energy 40 ± 1 kcal/mol, ΔE = 0 ± 1 kcal/mol
2. COC(N)(O)CF; activation energy 78 ± 1 kcal/mol, ΔE = 1 ± 1 kcal/mol


From CN(C)CC(N)=O.CO
1. COC(N)(O)CN(C)C; activation energy 37 ± 1 kcal/mol, ΔE = 3 ± 1 kcal/mol  (addition)
2. CNC.COCC(N)=O; activation energy 71 ± 1 kcal/mol, ΔE = 6 ± 1 kcal/mol
3. CN(C)C.COC(N)=O; activation energy 83 ± 1 kcal/mol, ΔE = -6 ± 1 kcal/mol